Easiest reactions found, calculated (gas phase, electronic energies; relative to separate molecules; products apart, ions in contact; closed-shell steps only; machine-learned potential)

Reactions of FC1=C(Br)COC1

| product | barrier (kcal/mol) | reaction energy (kcal/mol) |
|---|---|---|
| Fc1cocc1Br.[H][H] | 58.9 ± 0.5 | +19.9 ± 0.5 |
| C=C(Br)C(F)C=O | 83.0 ± 0.5 | -2.4 ± 0.5 |
| FC1=C(CBr)OC1 | 93.7 ± 0.7 | +21.6 ± 0.5 |
| FCC1=C(Br)CO1 | 114.0 ± 0.5 | +20.3 ± 0.5 |

* * *

Reactions of C=C[C@@H]1C=CC[C@H]1C

| product | barrier (kcal/mol) | reaction energy (kcal/mol) |
|---|---|---|
| C[C@@H]1[C@@H]2C=C[C@@H](C)[C@H]12 | 47.1 ± 0.3 | +4.6 ± 0.3 |
| CC1CC=CC12CC2 | 66.6 ± 2.0 | +5.5 ± 0.3 |
| C#C.CC1C=CCC1 | 74.7 ± 0.4 | +39.6 ± 0.3 |
| C=C[C@@H]1C[C@H]2C[C@@H]1C2 | 79.4 ± 2.0 | +12.4 ± 0.3 |

* * *

Reactions of SC(S)C1CC1.[SiH3]/C=C/C=S

| product | barrier (kcal/mol) | reaction energy (kcal/mol) |
|---|---|---|
| [SiH3][C@@H](CC=S)S[C@H](S)C1CC1 | 35.2 ± 0.8 | -17.4 ± 0.8 |
| [SiH3]C/C=C/SSC(S)C1CC1 | 39.2 ± 0.8 | -25.9 ± 0.8 |
| [SiH3]C(/C=C\S)C1(C(S)S)CC1 | 41.6 ± 0.8 | -17.3 ± 0.8 |
| [SiH3][C@@H](CC=S)S[C@@H](S)C1CC1 | 45.4 ± 0.8 | -17.7 ± 0.8 |

* * *

Reactions of [NH3+]CS

| product | barrier (kcal/mol) | reaction energy (kcal/mol) |
|---|---|---|
| C=[SH+].N | 34.6 ± 0.2 | +32.1 ± 0.2 |
| C=[NH2+].S | 36.0 ± 0.2 | +14.6 ± 0.2 |
| [H][H].[NH2+]=CS | 85.6 ± 0.2 | +24.8 ± 0.2 |

* * *

Reactions of C=C(C[C@@](C)(Br)[C@H](C)O)N=S

| product | barrier (kcal/mol) | reaction energy (kcal/mol) |
|---|---|---|
| CC(=[OH+])C(C)(Br)C/C(C)=N\[S-] | 42.7 ± 2.1 | +22.9 ± 2.1 |
| Br.C=C(CC(=C)C(C)O)N=S | 45.9 ± 2.1 | +26.9 ± 2.1 |
| C=CC(C)(Br)CC(=C)N=S.O | 75.6 ± 2.1 | +19.2 ± 2.1 |

* * *

Reactions of C=C(N)CC(=S)CC

| product | barrier (kcal/mol) | reaction energy (kcal/mol) |
|---|---|---|
| C/C=C(\S)CC(C)=N | 44.0 ± 0.6 | -1.9 ± 0.6 |
| C=C1CC(S)(CC)N1 | 44.8 ± 0.6 | +12.4 ± 0.6 |
| C=C(S)CC.C=C=N | 57.5 ± 0.6 | +34.7 ± 0.6 |
| CCC1=CC(N)CS1 | 64.8 ± 0.6 | -10.7 ± 0.6 |
| CCC(=S)CC(C)=N | 67.4 ± 0.6 | -2.5 ± 0.6 |